Calculated reactions (electronic energies, gas phase; relative to separate molecules; closed-shell steps only; machine-learned potential)

reaction, barrier (kJ/mol)
CC(C)C(C)(S)CO >> C=C(CO)C(C)C.S  265 ± 2
CC(C)C(C)(S)CO >> CC(=S)CO.CCC  302 ± 2
CC(C)C(C)(S)CO >> C=C(C)C(C)C.OS  345 ± 9
C/C=C(/C)C1(SC#N)CO1 >> C/C(=C1\CO1)C(C)N=C=S  118 ± 3
C/C=C(/C)C1(SC#N)CO1 >> C/C=C(/C)C(=O)CSC#N  193 ± 3
C/C=C(/C)C1(SC#N)CO1 >> C/C=C(/C)[C-]1CO[S+]1C#N  202 ± 3
C/C=C(/C)C1(SC#N)CO1 >> C=C/C(C)=C(\CO)SC#N  205 ± 9
C/C=C(/C)C1(SC#N)CO1 >> CC/C(C)=C(\C=O)SC#N  223 ± 9
C/C=C(/C)C1(SC#N)CO1 >> C/C=C(/C)C(=S)COC#N  237 ± 3
CC#COC(C)(O)O >> CC(=O)O.CC=C=O  63 ± 1
CC#COC(C)(O)O >> CC#CO.CC(=O)O  122 ± 1
CC#COC(C)(O)O >> C=C(O)O.CC=C=O  142 ± 1
CC#COC(C)(O)O >> CC#COC(C)=O.O  182 ± 1
C[C@@H](N)[C@]1(Cl)COC=C1O >> CC=N.OC1=C(Cl)COC1  237 ± 3
C[C@@H](N)[C@]1(Cl)COC=C1O >> C[C@@H](N)[C@H](Cl)COC=C=O  388 ± 3
Cl[C@@]12CS[C@@H]1O2.O/C=C\Br >> O[C@@H]1SC[C@@]2(Cl)O[C@H]2[C@@H]1Br  270 ± 9
S=C1CCC2=C1OCC2 >> SC1=CCC2=C1OCC2  264 ± 3
S=C1CCC2=C1OCC2 >> C/C=C1/CCC(=S)C1=O  275 ± 3
S=C1CCC2=C1OCC2 >> SC1=C2OCCC2=CC1  285 ± 3
S=C1CCC2=C1OCC2 >> SC1=C2OCC=C2CC1  327 ± 3